Addition, calculated reaction energy (gas phase, no zero-point energy; relative to separate molecules; closed-shell steps only; ±0.6 kcal/mol)

(reaction energy; kcal/mol)
- BC.C#CCCl → CB/C=C/CCl: -53.7
- C=CC(=C)C.O=CCCl → C=CC(=C)CC(O)CCl: -17.1
- C=C(C)CCl.C=CO → CC(CCl)CCC=O: -30.5
- CCC/N=C\Cl.FC1=C(Cl)CN1 → CC/C=N\[C@@H](Cl)[C@@]1(F)NC[C@@H]1Cl: -30.7
- [SiH3]CCl.c1ccoc1 → ClC[SiH2]C1C=CCO1: -6.9
- C=CO.CC#CCCl → CC(=C=CCl)C(C)O: -23.3
- C#N.CC(=O)CCCl → [C-]#[N+]C(C)(O)CCCl: 3.5
- C=CC(=C)OC.ClCCl → CO/C(C)=C/CC(Cl)Cl: -25.9
- C=CC(S)SC.NC1(O)CS1 → CS[C@@H](S)[C@@H](C)N[C@]1(O)CS1: -19.7
- C#N.CN(C)CCl → CN(CCl)CC=N: -7.9